Isomers, calculated energies in kJ/mol (gas phase, electronic energies; best shapes found; machine-learned potential, ±2 kJ/mol)

CCC(=O)CN=C=N  0
CC[C@@H]1O[C@H]1N=C=N  96
CCc1cc(=N)[nH]o1  109
CCC1[CH-][N+]#CNO1  315
CC[C@@H]1ONC2=N[C@H]21  390

COP1(=O)OCC/C1=C/O  0
C#CCCOP(=O)(O)OC  35
CO[PH]1(O)OC=C=CCO1  285